CN(C)CC(=O)F with 6 partners: lowest computed barriers found (gas phase, electronic energies; reactants and products apart; ±0.6 kcal/mol)

| partner | products | barrier (kcal/mol) | reaction energy (kcal/mol) |
|---|---|---|---|
| nitrone | CN(C)CC1(F)OCN(C)O1 | 11 | -14 |
| methylamine | CNC(=O)CN(C)C.F | 13 | -15 |
| formic acid | CN(C)CC(O)(F)OC=O | 16 | -3 |
| hydroxyborane | CN(C)CC(=O)[OH+][BH2-]F | 19 | -13 |
| silane | CN(C)CC=O.F[SiH3] | 39 | -30 |
| hydrogen sulfide | CN(C)CC(=O)S.F | 39 | -2 |